Calculated reactions, lowest barriers found (electronic energies, gas phase; products apart; from a machine-learned potential, ±0.03 eV)

Start: CN/C(=N/N)SCCF
- C=CF.CNC(=S)NN: barrier 2.31 eV, ΔE 0.42 eV
- CN/C([S-])=N/[NH2+]CCF: barrier 2.32 eV, ΔE -0.06 eV
- CN=C=NN.FCCS: barrier 2.32 eV, ΔE 1.34 eV
- CNC#[N+][NH-].FCCS: barrier 2.36 eV, ΔE 2.23 eV
- C=CS/C(=N\N)NC.F: barrier 2.79 eV, ΔE 0.53 eV